Lowest calculated barriers found (gas phase, electronic energies; products apart; ±0.5 kcal/mol)

From OC1=C2C[SiH]2C1
  C=C1[Si@H]2C[C@]12O   Ea = 8.3 kcal/mol; reaction energy -16.9 kcal/mol
  C=C=C(O)C=[SiH2]   Ea = 37.8 kcal/mol; reaction energy 3.9 kcal/mol


From CC1(OC#N)CS1
  C=C(C)SN=C=O   Ea = 32.6 kcal/mol; reaction energy -15.2 kcal/mol
  C=C1CS1.N=C=O   Ea = 36.9 kcal/mol; reaction energy 0.6 kcal/mol
  CC(=S)CN=C=O   Ea = 42.2 kcal/mol; reaction energy -24.4 kcal/mol
  CC1=CS1.N=C=O   Ea = 44.1 kcal/mol; reaction energy 20.3 kcal/mol
  CC(=O)CSC#N   Ea = 44.3 kcal/mol; reaction energy -22.2 kcal/mol
  CC1(N=C=O)CS1   Ea = 44.5 kcal/mol; reaction energy -25.8 kcal/mol
  C=C(CS)OC#N   Ea = 59.5 kcal/mol; reaction energy 3.7 kcal/mol